Lowest calculated barriers found (electronic energies, gas phase; products apart; machine-learned potential, ±0.6 kcal/mol)

**CCC(C=C=O)C(=O)S**
→ CCC(C=C=O)C(O)=S: ΔE 2.3 kcal/mol; activation energy 31.6 kcal/mol
→ C=CCC.O=C=S.[C-]#[O+]: ΔE -5.0 kcal/mol; activation energy 46.6 kcal/mol
→ CC/C=C/C=O.O=C=S: ΔE -10.0 kcal/mol; activation energy 51.7 kcal/mol
→ CCCC=C=O.O=C=S: ΔE -6.2 kcal/mol; activation energy 70.8 kcal/mol